Computed reactant, transition state and product (gas phase, no zero-point energy; from a machine-learned potential, ±2 kJ/mol)

OCC(S)(Br)OCBr → Br.OCC(=S)OCBr (loss of hydrogen bromide)

14
reactant, positions in Å
O -0.229 2.300 -0.634
C -1.015 1.148 -0.540
C -0.213 -0.120 -0.268
S -1.284 -1.586 -0.185
Br 1.070 -0.324 -1.807
O 0.487 0.066 0.898
C 1.261 -0.986 1.383
Br 0.349 -1.943 2.819
H 0.363 2.198 -1.386
H -1.680 1.281 0.311
H -1.617 0.975 -1.436
H -1.569 -1.565 -1.492
H 2.149 -0.566 1.834
H 1.490 -1.719 0.614

14
transition state, 91 kJ/mol above the reactant
O -0.116 2.154 -0.712
C -1.033 1.148 -0.466
C -0.410 -0.116 0.072
S -1.035 -1.661 -0.293
Br 0.665 -0.233 -2.675
O 0.466 0.090 0.997
C 1.190 -1.003 1.558
Br 0.187 -1.843 2.964
H 0.399 1.840 -1.478
H -1.698 1.485 0.338
H -1.639 0.879 -1.330
H -0.889 -1.276 -1.642
H 2.078 -0.567 1.992
H 1.397 -1.738 0.787

14
product, +3 kJ/mol relative to the reactant
O 0.388 1.770 -1.014
C -0.726 1.118 -0.446
C -0.295 -0.174 0.214
S -0.480 -1.659 -0.433
Br -0.214 -0.163 -3.863
O 0.288 0.096 1.384
C 0.841 -0.952 2.138
Br -0.504 -1.825 3.223
H 0.540 1.384 -1.884
H -1.130 1.778 0.320
H -1.497 0.901 -1.184
H -0.469 -0.904 -2.658
H 1.548 -0.498 2.817
H 1.275 -1.712 1.499

Changing bonds at start, saddle and product (Å; atoms numbered as listed): C3-Br5 2.01, 2.95, 4.08; S4-H12 1.34, 1.41, 2.35; Br5-H12 2.93, 2.14, 1.44